Computed barriers for different R in [R]C1=CC(=O)OC1=O with ethanol (addition) (gas phase, electronic energies; relative to separate molecules; lowest routes found)

R = mercapto: CCO.O=C1C=C(S)C(=O)O1 → CCOC1(O)C=C(S)C(=O)O1

barrier, kcal/mol
CCO.O=C1C=C(S)C(=O)O1 → CCOC1(O)C=C(S)C(=O)O1: 36.5 ± 0.8
CC1=CC(=O)OC1=O.CCO → CCOC1(O)C=C(C)C(=O)O1: 36.7 ± 0.5
CCO.O=C1C=C(C(F)(F)F)C(=O)O1 → CCOC1(O)C=C(C(F)(F)F)C(=O)O1: 33.5 ± 1.0
C#CC1=CC(=O)OC1=O.CCO → C#CC1=CC(O)(OCC)OC1=O: 35.3 ± 0.5
CCO.O=C1C=C(Br)C(=O)O1 → CCOC1(O)C=C(Br)C(=O)O1: 34.9 ± 0.8